Ring closure (ring of 5), calculated barrier and reaction energy (gas phase, no zero-point energy)

(barrier, reaction energy; kcal/mol)
CC(=N)C(C)C(C)=C=O>>CC1=[NH+]C([O-])=C(C)C1C  2.6 ± 0.6  0.0 ± 0.6
C=C(Cl)OC#C/N=C(/Cl)N=O>>C=C(Cl)O[C]c1nc(Cl)no1  15.5 ± 2.1  -27.0 ± 2.1
C=CPC=C=CN>>N/C=C1\C=[PH]=CC1  31.4 ± 0.5  10.7 ± 2.1
C=C(O)N=C=C(C)F>>CC1(F)[C]N=C(O)C1  37.4 ± 0.6  15.1 ± 2.1
CC1=C(O/C(N)=C/F)C1=O>>C[C@@]12C([O-])=C1OC(=[NH2+])[C@@H]2F  54.1 ± 0.8  28.7 ± 0.7